Partners for C1=C(c2cccs2)C1: lowest computed barriers found (gas phase, no zero-point energy; relative to the pair in contact; products in contact; ±0.7 kcal/mol)

| partner | products | barrier (kcal/mol) | reaction energy (kcal/mol) |
|---|---|---|---|
| ammonium | C1=CC(=C2CC2)[S+]=C1.N | 6.7 | -6.9 |
| methaniminium | NCC1C/C1=C1\C=CC=[S+]1 | 0.5 | -24.9 |
| bromide | BrC/C=[C-]/c1cccs1 | 33.1 | 18.6 |
| chloride | ClC1C[C-]1c1cccs1 | 18.1 | 17.7 |
| cyanomethanide | N#CCC1C=CS[C-]1C1=CC1 | 12.5 | 0.2 |
| fluoride | FC1C[C-]1c1cccs1 | 11.8 | -2.1 |